Lowest calculated barriers found (gas phase, no zero-point energy; relative to separate molecules; machine-learned potential)

C=COC.CC(=O)C1CN1
1. C=C(O[C@H](C)OC)[C@H]1CN1; Ea = 1.66 ± 0.03 eV   reaction energy -0.29 ± 0.03 eV  (addition)
2. C=C(OCCOC)C1CN1; Ea = 2.37 ± 0.03 eV   reaction energy 0.17 ± 0.03 eV  (addition)
3. COC1COC(C)=CCN1; Ea = 2.98 ± 0.09 eV   reaction energy -1.06 ± 0.03 eV
C=COC.Fc1ccc(C2CN2)cc1
1. CO[C@H]1C[C@H]2C=C(F)[C@@H]1C=C2[C@H]1CN1; Ea = 1.67 ± 0.04 eV   reaction energy 0.18 ± 0.04 eV  ([4+2] cycloaddition)
2. CO[C@H]1C[C@@H]2C=C([C@@H]3CN3)[C@H]1C=C2F; Ea = 1.85 ± 0.04 eV   reaction energy 0.21 ± 0.04 eV  ([4+2] cycloaddition)
C=COC.COc1ccc(C2CN2)cc1
1. COC1=C[C@H]2C([C@@H]3CN3)=C[C@@H]1C[C@@H]2OC; Ea = 1.70 ± 0.05 eV   reaction energy 0.02 ± 0.05 eV  ([4+2] cycloaddition)